Isomers by computed energy, eV (gas phase, no zero-point energy; best shapes found; machine-learned potential, ±0.03 eV)

C[C@H]1CC(Cl)=N[C@@H]1S < C=C1C[C@@H](S)[C@@H](Cl)N1 < S=CNC1(Cl)CCC1 < S[C@H]1N[C@@]2(Cl)C[C@@H]1C2 < [S-][C@H]1[NH2+][C@@]2(Cl)C[C@@H]1C2 < S[C@H]1[NH2+][C@@]2(Cl)[CH-][C@@H]1C2
0.00, 0.12, 0.57, 0.96, 1.69, 3.99

---

CC(=O)C(C)(O)C(=O)OS < C=C(C(=O)OS)C(C)(O)O < C=C(O)C(C)(O)C(=O)OS < C[C@]1(C(=O)OS)O[C@]1(C)O < C=C(O)O/C(C)=C(\O)OS
0.00, 0.34, 0.51, 0.77, 1.85